Computed activation energies (gas phase, no zero-point energy)

Reactant: O=C1CN=C(Cl)C(F)(Cl)S1
Product: O=C(Cl)C/N=C(/Cl)C(F)=S
Barrier: 171 ± 3 kJ/mol

Reactant: O=C1CN=C(Cl)C(F)(Cl)S1
Product: Cl.O=c1cnc(Cl)c(F)s1
Barrier: 183 ± 3 kJ/mol

Reactant: O=C1CN=C(Cl)C(F)(Cl)S1
Product: C=N/C(Cl)=C(\F)Cl.O=C=S
Barrier: 209 ± 3 kJ/mol

Reactant: O=C1CN=C(Cl)C(F)(Cl)S1
Product: F.O=c1cnc(Cl)c(Cl)s1
Barrier: 232 ± 3 kJ/mol

Reactant: O=C1CN=C(Cl)C(F)(Cl)S1
Product: O=C=C/N=C(/Cl)C(F)(S)Cl
Barrier: 275 ± 3 kJ/mol

Reactant: O=C1CN=C(Cl)C(F)(Cl)S1
Product: OC1=CN=C(Cl)C(F)(Cl)S1
Barrier: 284 ± 3 kJ/mol

Reactant: O=C=C1OCC1CCl
Product: O=C1CC(CCl)C1=O
Barrier: 183 ± 9 kJ/mol

Reactant: O=C=C1OCC1CCl
Product: O=C=C1CC(Cl)CO1
Barrier: 221 ± 2 kJ/mol

Reactant: O=C=C1OCC1CCl
Product: C=C1COC1=C=O.Cl
Barrier: 279 ± 2 kJ/mol

Reactant: O=C=C1OCC1CCl
Product: OC#COC/C=C/Cl
Barrier: 289 ± 2 kJ/mol

Reactant: O=C=C1OCC1CCl
Product: O=C=C1OCCC1Cl
Barrier: 296 ± 2 kJ/mol